Lowest calculated barriers found (gas phase, electronic energies; reactants and products apart; closed-shell steps only)

C#CC(=C)NC.COC1=C(N)OO1

| product | barrier (kcal/mol) | reaction energy (kcal/mol) |
|---|---|---|
| C#CC(=C)N(C)[C@@]1(N)OO[C@@H]1OC | 44.5 ± 0.9 | -32.7 ± 0.9 |

---

C=C(C)CC(CC)NO

| product | barrier (kcal/mol) | reaction energy (kcal/mol) |
|---|---|---|
| C=C(C)CC(CC)[NH2+][O-] | 48.8 ± 0.6 | 15.4 ± 0.6 |
| C=C(C)CC(=N)CC.O | 62.7 ± 0.6 | -29.8 ± 0.6 |
| C=C(C)CC(O)NCC | 83.0 ± 0.6 | -31.9 ± 0.6 |

---

CCC(C)(C=O)CF

| product | barrier (kcal/mol) | reaction energy (kcal/mol) |
|---|---|---|
| C/C=C(\C)CF.C=O | 72.2 ± 0.6 | 30.0 ± 0.6 |
| C=O.CC/C(C)=C/F | 78.7 ± 0.6 | 29.6 ± 0.6 |
| C=C(CC)CF.C=O | 79.1 ± 0.6 | 31.8 ± 0.6 |
| CCC(F)(C=O)CC | 82.8 ± 0.6 | -2.5 ± 0.6 |
| CCC(C)CF.[C-]#[O+] | 85.2 ± 0.6 | 0.7 ± 0.6 |
| C.CCC(=C=O)CF | 90.2 ± 2.1 | 20.8 ± 0.6 |

---

C=N[C@@H](C)[C@@H](CC)OCC

| product | barrier (kcal/mol) | reaction energy (kcal/mol) |
|---|---|---|
| C=N/C(C)=C\CC.CCO | 74.2 ± 0.7 | 13.8 ± 0.7 |

---

C=C(Br)CC(=O)CC=N

| product | barrier (kcal/mol) | reaction energy (kcal/mol) |
|---|---|---|
| C#N.C=C(O)CC(=C)Br | 38.7 ± 0.6 | 18.8 ± 0.6 |
| NC1CC(=O)C=C(Br)C1 | 55.0 ± 0.6 | -22.7 ± 0.6 |
| C[C@@]1(Br)CC(=O)[C@H]1C=N | 58.0 ± 2.1 | -0.7 ± 0.6 |
| CC1(Br)CC(=O)C=CN1 | 58.0 ± 0.7 | -30.1 ± 0.6 |
| C[C@@]1(Br)CC(=O)[C@@H]1C=N | 60.9 ± 2.1 | -0.9 ± 0.6 |
| C=C(Br)C/C(O)=C\C=N | 65.0 ± 0.6 | 4.8 ± 0.6 |
| C=C(Br)/C=C(/O)CC=N | 66.0 ± 0.6 | 5.2 ± 0.6 |
| Br.C=C=CC(=O)CC=N | 66.4 ± 0.6 | 28.4 ± 0.7 |

---

NC(CO)B(C=O)N=C=O

| product | barrier (kcal/mol) | reaction energy (kcal/mol) |
|---|---|---|
| N/C=C/O.O=C=NBC=O | 30.4 ± 0.7 | 30.9 ± 0.7 |
| O=CB1N=C(O)NC1CO | 49.9 ± 0.7 | 0.2 ± 0.7 |
| O=CB1NC(=O)NC1CO | 62.1 ± 0.7 | -25.0 ± 0.7 |